Loss of water, calculated (gas phase, electronic energies; products apart; closed-shell steps only)

barrier, reaction energy in kJ/mol
C=CCN1CC(O)(NC)C=N1 | C=CCN1C/C(=N/C)C=N1.O | 200 ± 3 | 34 ± 3
C=NC(C)(O)CN | C=N/C(C)=C\N.O | 320 ± 2 | 58 ± 2
C=C1CC(O)(O)CC1=O | C=C1CC(O)=CC1=O.O | 260 ± 2 | 41 ± 2
CC(CCO)NO | C=CC(C)NO.O | 311 ± 2 | 56 ± 2
CC(C)C(O)S | CC(C)=CS.O | 304 ± 2 | 49 ± 2
C[C@H]1[C@@H](N(C)O)[C@@]1(N)F | C/N=C1\[C@H](C)[C@]1(N)F.O | 290 ± 3 | -41 ± 3
OC(S)S | O.S=CS | 164 ± 1 | 22 ± 1
CC(=O)CCOC(=N)CC(=O)O | CC(=O)CCOC(=N)C=C=O.O | 350 ± 4 | 141 ± 4
CC(=O)OCC(=N)OCC(=O)O | CC(=O)OCC(=N)OC=C=O.O | 344 ± 4 | 195 ± 4
CC(CCO)NO | CC(=N)CCO.O | 246 ± 2 | -129 ± 2